Loss of ethane: 6 computed examples (electronic energies, gas phase; products apart; closed-shell steps only)

barrier, reaction energy in eV
C=C(Br)C(C)(N)CC>>C=C(Br)C(C)=N.CC  4.51 ± 0.02  +0.68 ± 0.02
CCC1(C)C(C)=CCN=C1C>>CC.Cc1ccnc(C)c1C  2.90 ± 0.03  -0.47 ± 0.03
BCC(CC)CCC>>B/C=C/CCC.CC  3.72 ± 0.02  +0.71 ± 0.02
C=C=CC(C)(CC)CC>>C=C=C=C(C)CC.CC  5.03 ± 0.02  +1.17 ± 0.02
CCC(S)CNCN>>CC.NCNCC=S  3.43 ± 0.02  +1.04 ± 0.02
CCC(O)(F)CF>>CC.O=C(F)CF  3.81 ± 0.02  +0.48 ± 0.02